Lowest calculated barriers found (electronic energies, gas phase; relative to separate molecules)

From C=C=C.C=CC=C

| product | barrier (eV) | reaction energy (eV) | kind |
|---|---|---|---|
| C=C1CC=CCC1 | 1.09 ± 0.01 | -2.42 ± 0.01 | [4+2] cycloaddition |
| C#CCC(C)C=C | 1.62 ± 0.01 | -0.94 ± 0.01 | addition |

From C=C=CS(C)=O.C=CC=C

| product | barrier (eV) | reaction energy (eV) | kind |
|---|---|---|---|
| CS(=O)/C=C1\CC=CCC1 | 1.11 ± 0.03 | -2.45 ± 0.03 | [4+2] cycloaddition |
| C=CC(C)CC#CS(C)=O | 1.56 ± 0.03 | -0.82 ± 0.03 | addition |

From C=C=COC(C)=O.C=CC=C

| product | barrier (eV) | reaction energy (eV) | kind |
|---|---|---|---|
| C=C1CC=CCC1OC(C)=O | 0.86 ± 0.02 | -2.66 ± 0.02 | [4+2] cycloaddition |
| C=C=COC1(C)CC=CCO1 | 1.64 ± 0.02 | -0.43 ± 0.02 | [4+2] cycloaddition |
| C=C=COC(=C)OCCC=C | 2.35 ± 0.02 | 0.71 ± 0.02 | addition |